Easiest reactions found, calculated (electronic energies, gas phase; products apart; closed-shell steps only)

Start: O=CC(Cl)C1CC1

| product | barrier (kcal/mol) | reaction energy (kcal/mol) | kind |
|---|---|---|---|
| O=C[C@H]1CC[C@@H]1Cl | 60.0 ± 0.5 | -5.0 ± 0.5 |  |
| Cl.O=C=CC1CC1 | 67.8 ± 0.5 | 16.6 ± 0.5 | loss of hydrogen chloride |
| Cl.O=CC=C1CC1 | 69.2 ± 0.5 | 23.6 ± 0.5 | loss of hydrogen chloride |
| O=CCC/C=C/Cl | 70.2 ± 0.5 | -6.5 ± 0.5 |  |
| O/C=C(/Cl)C1CC1 | 71.0 ± 0.5 | 6.7 ± 0.5 | [1,3] hydrogen shift |
| CC/C=C(/Cl)C=O | 73.0 ± 2.1 | -7.6 ± 0.5 |  |
| C=C(C)C(Cl)C=O | 75.2 ± 2.1 | -7.4 ± 0.5 |  |
| Cl[C@H]1[C@@H]2CCO[C@H]12 | 83.6 ± 0.5 | 5.2 ± 0.5 |  |
| O[C@H]1[C@H](Cl)[C@H]2C[C@@H]12 | 85.8 ± 0.5 | 12.4 ± 0.5 |  |

Start: C[C@]1(CS)O[C@](N)(F)[C@H]1O

| product | barrier (kcal/mol) | reaction energy (kcal/mol) | kind |
|---|---|---|---|
| C[C@]1(CS)OC(=N)[C@H]1O.F | 39.4 ± 0.7 | 12.5 ± 0.7 | loss of hydrogen fluoride |
| C[C@@](O)(CS)[C@H](O)C(=N)F | 49.8 ± 0.7 | -3.1 ± 0.7 |  |
| C/C(=C/O)CS.NC(=O)F | 52.8 ± 0.7 | -5.7 ± 0.7 | retro-[2+2] cycloaddition |
| CC(=O)CS.N/C(F)=C\O | 54.1 ± 0.7 | 20.4 ± 0.7 | retro-[2+2] cycloaddition |